Calculated reactions, lowest barriers found (gas phase, electronic energies; products apart; closed-shell steps only; machine-learned potential)

Reactions of CS[C@@H]([SiH3])C[C@@H](C)F
1. C/C=C/C([SiH3])SC.F; barrier 60.3 ± 0.6 kcal/mol, ΔE = 12.8 ± 0.6 kcal/mol
2. C=CCC([SiH3])SC.F; barrier 63.9 ± 0.6 kcal/mol, ΔE = 17.4 ± 0.6 kcal/mol
3. CC(F)CC=[SiH2].CS; barrier 76.3 ± 2.1 kcal/mol, ΔE = 40.9 ± 0.6 kcal/mol
4. CS[C@@H]1C[C@@H](C)[SiH2]1.F; barrier 85.7 ± 0.6 kcal/mol, ΔE = 9.6 ± 0.6 kcal/mol